Loss of ethylene, calculated barrier and reaction energy (gas phase, no zero-point energy; products apart; closed-shell steps only)

barrier, reaction energy in kJ/mol
- C/C=C(\OCC)OC(=O)Cl → C=C.CCC(=O)OC(=O)Cl: 159 ± 3, -7 ± 3
- O=C=COCCS → C=C.O=CC(=O)S: 181 ± 2, -40 ± 2
- C=C(C=O)C(=S)CCC → C=C.C=C(S)C(=C)C=O: 217 ± 3, 123 ± 3
- CC=C=C([SiH3])CC → C=C.CCC#C[SiH3]: 231 ± 2, 88 ± 2
- C=C(CCC)C(C)Cl → C=C.C=C(C)C(C)Cl: 240 ± 2, 105 ± 2
- CC/C(C#CC(=S)CO)=N\C → C=C.CN=C=C=CC(=S)CO: 248 ± 4, 148 ± 3
- C=C(C#CCO)CC → C=C.C=C=C=CCO: 272 ± 2, 155 ± 2
- CCC/C=C\C=C\OC → C=C.C=CC/C=C/OC: 275 ± 2, 133 ± 2
- CCC(=S)C(C)=N → C=C.CC(=N)C=S: 303 ± 9, 126 ± 2
- C=COC(=O)N(C)CC → C=C.C=CO/C(O)=N/C: 309 ± 3, 183 ± 3
- CCSC(Cl)OC=N → C=C.N=COC(S)Cl: 317 ± 2, 110 ± 2
- CCC(=O)CC(CC)CCF → C=C.CCC(CC=O)CCF: 363 ± 3, 143 ± 3